Easiest reactions found, calculated (gas phase, electronic energies; reactants and products apart; closed-shell steps only; machine-learned potential)

CCCOCOC.O
  CCCOCO.CO   energy change 0.22 ± 0.01 eV, Ea = 2.79 ± 0.01 eV


COC(=O)COCOCC1CCC1
  C=C.C=CCOCOCC(=O)OC   energy change 0.95 ± 0.02 eV, Ea = 3.28 ± 0.09 eV  (retro-[2+2] cycloaddition)
  CO.O=C=COCOCC1CCC1   energy change 2.30 ± 0.02 eV, Ea = 3.70 ± 0.02 eV  (loss of methanol)


CNCC(=C=O)NBr
  CNCC(=N)C(=O)Br   energy change -1.66 ± 0.02 eV, Ea = 0.46 ± 0.02 eV  ([1,3] shift of a group)
  CNC/C(C=O)=N\Br   energy change -0.56 ± 0.03 eV, Ea = 2.20 ± 0.04 eV  ([1,3] hydrogen shift)
  OC1=C(NBr)CNC1   energy change -0.74 ± 0.02 eV, Ea = 3.01 ± 0.02 eV